Easiest reactions found, calculated (electronic energies, gas phase; relative to separate molecules; ±3 kJ/mol)

reaction, barrier, reaction energy (kJ/mol)
C#CCNC(C)=O.C=P>>CPC=C=CNC(C)=O,58,-146
C#CCNC(C)=O.C=P>>CC(=O)NC=C=CCP,79,-124
C#CCNC(C)=O.C=P>>C#CCNC(=C)OPC,120,-32
C#CCNC(C)=O.C=P>>C#CC/N=C(/C)OPC,142,-74
C#CCNC(C)=O.C=P>>C#CCNC(=C)OCP,178,+47
C#CCNC(C)=O.C=P>>C#CC/N=C(/C)OCP,192,+21
C=P.CC(=O)NC#N>>CPO/C(C)=N/C#N,65,-120
C=P.CC(=O)NC#N>>CPN=C=NC(C)=O,82,-117
C=P.CC(=O)NC#N>>CPO/C(C)=N\C#N,127,-104
C=P.CC(=O)NC#N>>CC(=O)N=C=NCP,131,-40
C=P.CC(=O)NC#N>>CC(=O)PCN=C=N,181,-30
C=P.CC(=O)NC#N>>CC(=O)NC12C[PH]1=N2,183,-121
C=P.CC(=O)OCC(N)=O>>CPOC(=N)COC(C)=O,90,-91
C=P.CC(=O)OCC(N)=O>>CPO/C(N)=C/OC(C)=O,118,-35
C=P.CC(=O)OCC(N)=O>>C=C(OCC(N)=O)OPC,130,-33
C=P.CC(=O)OCC(N)=O>>CPOC1(C)NC(=O)CO1,171,-112
C=P.CC(=O)OCC(N)=O>>CC(=O)CPOCC(N)=O,173,-105
C=P.CC(=O)OCC(N)=O>>CPNC(=O)COC(C)=O,178,-140
C=P.CC(=O)OCC(N)=O>>CC(=O)O/C=C(/N)OCP,186,+62
C=P.CC(=O)OCC(N)=O>>C=POC(C)OCC(N)=O,187,-49
C=P.CC(=O)OCC(N)=O>>CC(=O)OCC(=O)NCP,196,-79
C=P.CC(=O)OCC(N)=O>>C=PC(N)(O)COC(C)=O,217,+9
C=P.CC(=O)OCC(N)=O>>C=PC(C)(O)OCC(N)=O,284,+8
C=P.CC(=O)OCC(N)=O>>CC(=O)OPCCC(N)=O,310,-177